Computed reactions, easiest found (gas phase, electronic energies; products apart; from a machine-learned potential)

C=NCC1=C(O)CCN1N
- NN1CCC(=O)C12CNC2: Ea = 175 ± 9 kJ/mol; ΔE = -3 ± 3 kJ/mol
- C=NCC1=NCC=C1O.N: Ea = 191 ± 9 kJ/mol; ΔE = -76 ± 3 kJ/mol
- C#N.C=C1C(O)CCN1N: Ea = 222 ± 3 kJ/mol; ΔE = 13 ± 3 kJ/mol
- CN1CC12C(O)=CCN2N: Ea = 282 ± 3 kJ/mol; ΔE = 67 ± 3 kJ/mol
- C=NCC(=C=O)N(N)CC: Ea = 385 ± 3 kJ/mol; ΔE = 87 ± 3 kJ/mol